Loss of ethylene, calculated barrier (gas phase, no zero-point energy; closed-shell steps only; from a machine-learned potential, ±0.7 kcal/mol)

(barrier; kcal/mol)
C/C=C/C(CC)OC#N | C=C.CC/C=C/OC#N | 67.4
C#CN(CC)C(=C=O)C(C)C | C#CNC(=C=O)C(C)C.C=C | 78.4
CCC(S)(C=O)/C=C/CO | C=C.O=C/C(S)=C/CCO | 54.5
CC/N=C(/C#CO)CS | C=C.N=C(C#CO)CS | 65.4
C#CC(N)(CF)C(=S)CC | C#CC(N)(C=S)CF.C=C | 64.3
CCN(N)CC | C=C.CCNN | 71.4